Loss of acetaldehyde: 11 computed examples (gas phase, no zero-point energy; products apart; closed-shell steps only; from a machine-learned potential)

reaction energy, barrier in kcal/mol
C=C=NC(O)OC=C>>C=C=NC=O.CC=O  -0.2 ± 0.6  32.9 ± 0.6
CCON(C)C(=S)C#CF>>C/N=C(/S)C#CF.CC=O  -18.2 ± 0.7  37.1 ± 0.7
CCC/C=N\OC(C)[SiH3]>>CC=O.CCC/C=N/[SiH3]  -31.6 ± 0.6  42.2 ± 0.6
C=CO[C@@](C)(C=C)N[C@@H](C)O>>C=COC(C)(N)C=C.CC=O  10.4 ± 0.8  44.4 ± 0.8
CC(O)SC(C)(C)S>>CC(C)(S)S.CC=O  15.5 ± 0.6  51.0 ± 0.6
C=COC(C)(F)C(=C)F>>C=C(F)C(=C)F.CC=O  11.0 ± 0.6  57.1 ± 0.6
CCOCN(COC)SC>>CC=O.COCN(C)SC  6.8 ± 0.7  70.8 ± 0.7
CC(=O)OC=C=CCC(F)(F)F>>CC=O.O=CC#CCC(F)(F)F  30.4 ± 0.8  74.2 ± 0.9
CC=C=COC(C)=O>>CC#CC=O.CC=O  27.2 ± 0.3  74.2 ± 0.3
CC(C)=CC(C)O>>C=C(C)C.CC=O  13.7 ± 0.3  82.9 ± 0.3
CCOC(C)(Cl)OC>>CC=O.COC(C)Cl  12.0 ± 0.6  91.2 ± 0.6